Isomers, calculated energies in kJ/mol (electronic energies, gas phase; best shapes found; ±1.7 kJ/mol)

CCC1(O)CCCC1=C=O  0
CCC(=O)CCCC=C=O  17
CCC(=O)CCCC#CO  137